Computed reactions and barriers (gas phase, electronic energies; relative to separate molecules; products apart, ions in contact; ±0.6 kcal/mol)

CO[C:1](C)([NH2:2])[C:3](=O)[Cl:4] → CO[C:1](C)=[NH:2].[ClH:4].[O+]#[C-:3] (fragmentation): broken C1-C3, N2-H5, C3-Cl4; formed Cl4-H5; barrier 24 kcal/mol; energy change 11 kcal/mol

C[O:1][C:2](C)(C(=O)Cl)[NH2:3] → C[C:2](C(=O)Cl)=[NH:3].C[OH:1] (loss of methanol): broken O1-C2, N3-H4; formed O1-H4; barrier 57 kcal/mol; energy change 15 kcal/mol

COC(C)([NH2:1])[C:2](Cl)=[O:3] → CO[C@@]1(C)[NH:1][C@@:2]1(Cl)[OH:3] (rearrangement): broken N1-H4; formed N1-C2, O3-H4; barrier 70 kcal/mol; energy change 28 kcal/mol

NC(C(=O)[CH2:1][N+:3](=O)O)=[O:2] → O=[N:3]O.[NH2+]=C1C(=O)[CH2:1][O:2]1 (fragmentation): broken C1-N3; formed C1-O2; barrier 25 kcal/mol; energy change 11 kcal/mol

NC(=O)C(=O)[CH2:1][N+:2](=O)[OH:3] → NC(=O)C(=O)[CH:1]=[N+:2]=O.[OH2:3] (loss of water): broken C1-H4, N2-O3; formed O3-H4; barrier 69 kcal/mol; energy change -2 kcal/mol

C=C(O)[OH:3].CC1[C:1](=S)[N:2]1C → C=C(O)[O:3][C:1](=S)C(C)[NH:2]C (two become one): broken C1-N2, O3-H4; formed C1-O3, N2-H4; barrier 21 kcal/mol; energy change -30 kcal/mol

CC1N(C)[C:1]1=[S:2].OC(=[CH2:3])[OH:4] → C[C@@H]1N(C)[C@@H:1]1[S:2][CH2:3]C(O)=[O:4] (addition): broken O4-H5; formed C1-H5, S2-C3; barrier 25 kcal/mol; energy change -40 kcal/mol